[3+2] cycloaddition, calculated reaction energy and barrier (gas phase, electronic energies; relative to separate molecules; ±4 kJ/mol)

(reaction energy, barrier; kJ/mol)
CC(=O)OCc1ccncc1.CN=[N+]=[N-] | CN1N=NOC1(C)OCc1ccncc1 | 58 | 140
CN=[N+]=[N-].COC(C)=O | COC1(C)ON=NN1C | 59 | 131
COC(=O)COC(F)(F)F.[N-]=[N+]=N | COC1(COC(F)(F)F)NN=NO1 | 69 | 138
C=[N+](C)[O-].CC#CCOC(C)=O | CC(=O)OCC1=C(C)ON(C)C1 | -210 | 52
C=[O+][O-].COC(=O)CC(F)(F)F | COC1(CC(F)(F)F)OCOO1 | -171 | -7
CC(=O)OCc1cccs1.O=[N+]([O-])O | CC(=O)OCC1=C[C@@H]2ON(O)O[C@@H]2S1 | 46 | 163